Calculated start, saddle point and product (gas phase, no zero-point energy; ±0.6 kcal/mol)

CC/C(C)=N\C(C)=C/Cl → C/C=C(C)/N=C(/C)CCl ([1,5] hydrogen shift)

Start (Å)
C 1.85 -0.92 -1.41
C 1.06 0.17 -0.70
C -0.43 -0.01 -0.77
C -1.02 -0.39 -2.10
N -1.24 0.15 0.20
C -0.82 0.54 1.47
C -0.98 -0.50 2.53
C -0.42 1.78 1.78
Cl -0.24 3.04 0.61
H 1.67 -0.91 -2.49
H 1.58 -1.91 -1.04
H 2.91 -0.79 -1.25
H 1.36 0.23 0.35
H 1.30 1.14 -1.14
H -0.67 0.30 -2.88
H -2.10 -0.37 -2.05
H -0.69 -1.39 -2.39
H -2.00 -0.86 2.55
H -0.72 -0.11 3.51
H -0.33 -1.35 2.32
H -0.21 2.09 2.80

Saddle point (Å), 45.6 kcal/mol above the start
C 1.89 -0.30 -1.77
C 0.87 0.39 -0.89
C -0.45 -0.13 -0.83
C -0.91 -1.14 -1.84
N -1.29 0.02 0.21
C -0.83 0.46 1.38
C -1.54 -0.06 2.60
C 0.41 1.13 1.55
Cl 0.58 2.78 0.94
H 1.66 -0.14 -2.83
H 1.91 -1.37 -1.60
H 2.88 0.10 -1.59
H 1.07 0.47 0.47
H 0.95 1.47 -0.90
H -0.69 -0.82 -2.86
H -1.98 -1.29 -1.73
H -0.41 -2.10 -1.68
H -2.53 -0.41 2.31
H -1.62 0.70 3.38
H -0.99 -0.91 3.02
H 0.85 1.10 2.54

Product (Å), +2.1 kcal/mol from the start
C 1.24 0.38 -2.66
C 0.39 0.51 -1.43
C -0.24 -0.48 -0.79
C -0.23 -1.94 -1.14
N -1.13 -0.20 0.28
C -0.72 0.29 1.39
C -1.71 0.61 2.46
C 0.73 0.53 1.73
Cl 1.08 2.29 1.79
H 0.81 0.95 -3.48
H 1.36 -0.65 -2.98
H 2.23 0.79 -2.48
H 1.40 0.10 0.99
H 0.24 1.51 -1.05
H 0.35 -2.14 -2.04
H -1.25 -2.28 -1.29
H 0.19 -2.52 -0.32
H -2.71 0.42 2.10
H -1.62 1.66 2.75
H -1.51 0.01 3.35
H 0.96 0.15 2.72

Changing bonds at start, saddle and product (Å; atoms numbered as listed): C2–H13 1.09, 1.37, 2.65; C8–H13 2.76, 1.43, 1.08